Calculated reactions (electronic energies, gas phase; relative to separate molecules; closed-shell steps only; machine-learned potential)

# C=CC(=C)C.C=CCOCOC

| product | barrier (kJ/mol) | kind |
|---|---|---|
| COCOCC1CC=C(C)CC1 | 105 ± 2 | [4+2] cycloaddition |

# COC(C)(C)C(=C=O)C(=N)O

| product | barrier (kJ/mol) | kind |
|---|---|---|
| COC(C)(C)C(=C=O)C(N)=O | 147 ± 3 | [1,3] hydrogen shift |
| CC1(C)OCC1(C=O)C(=N)O | 228 ± 9 |  |
| COC(C)(C)C#CO.N=C=O | 245 ± 3 | loss of isocyanic acid |
| COC(C)(C)C=C=O.N=C=O | 268 ± 3 | loss of isocyanic acid |
| COC(C)(C)C(=C=O)C#N.O | 296 ± 3 | loss of water |
| COC(C)(C)C#CO.N#CO | 313 ± 3 |  |

# C=C[C@@]1(C)NO[C@]1(C)OC

| product | barrier (kJ/mol) | kind |
|---|---|---|
| C=CC(C)=N.COC(C)=O | 174 ± 9 | retro-[2+2] cycloaddition |
| C=C(OC)ON/C(C)=C\C | 234 ± 3 |  |

# O=CC(Br)/C=C\CC(=O)O

| product | barrier (kJ/mol) | kind |
|---|---|---|
| OC1=CC=C[C@@H](Br)[C@@H](O)O1 | 148 ± 3 |  |
| OC1(O)CC=CC(Br)=CO1 | 158 ± 3 |  |
| Br.O=C/C=C/C=C\C(=O)O | 183 ± 3 | loss of hydrogen bromide |
| C=CCC(Br)C=O.O=C=O | 201 ± 3 | loss of carbon dioxide |
| O=C/C(Br)=C/C1CC1(O)O | 201 ± 3 |  |
| O=CC(Br)/C=C\C=C(O)O | 288 ± 3 | [1,3] hydrogen shift |

# CC(=O)C/C=C\C(C=O)OC(C)=O

| product | barrier (kJ/mol) | kind |
|---|---|---|
| CC(=O)O[C@@H](C=O)[C@@H]1CC=C(C)O1 | 288 ± 2 |  |

# CC(=O)O.COCOCS

| product | barrier (kJ/mol) | kind |
|---|---|---|
| COCOCSC(C)=O.O | 177 ± 3 |  |
| COCOCSC(C)(O)O | 187 ± 3 | addition |
| C=C=O.COCOCS.O | 284 ± 3 | loss of water |
| CC(O)(O)COCOCS | 352 ± 3 | addition |

# CC1=C=NCN1

| product | barrier (kJ/mol) | kind |
|---|---|---|
| C=[NH+][C-](C)C#N | 76 ± 2 | ring opening |
| C=C1C=NCN1 | 161 ± 2 | [1,3] hydrogen shift |

# CC(=O)NCOCOCN

| product | barrier (kJ/mol) | kind |
|---|---|---|
| C=N.CC(=O)NCOCO | 237 ± 3 |  |
| C=NC(C)=O.NCOCO | 251 ± 3 |  |
| CC(=O)NC=O.COCN | 285 ± 3 |  |
| COCNC(C)=O.NC=O | 348 ± 3 |  |
| C.NCOCOCN=C=O | 373 ± 3 | loss of methane |